Partners for CC#CCN: lowest calculated barriers found (gas phase, electronic energies; relative to separate molecules)

- methylenetrimethylphosphorane → CC#CCNP(C)(C)(C)C (barrier 85 ± 3 kJ/mol, reaction energy -29 ± 3 kJ/mol)
- vinyl alcohol → C/C=C(\CN)CC=O (barrier 117 ± 2 kJ/mol, reaction energy -175 ± 2 kJ/mol)
- hydrogen bromide → C/C=C(/Br)CN (barrier 135 ± 2 kJ/mol, reaction energy -127 ± 2 kJ/mol)
- methyl vinyl ether → C=C=C(CN)CCOC (barrier 145 ± 3 kJ/mol, reaction energy -77 ± 3 kJ/mol)
- silane → C/C=C(\[SiH3])CN (barrier 163 ± 2 kJ/mol, reaction energy -169 ± 2 kJ/mol)
- aniline → CC1=C(CN)[C@@H]2C=C[C@@]1(N)C=C2 (barrier 168 ± 4 kJ/mol, reaction energy -1 ± 4 kJ/mol)
- furan → CC(=C=CN)C1C=COC1 (barrier 180 ± 3 kJ/mol, reaction energy -31 ± 3 kJ/mol)
- methanethiol → CS/C(C)=C/CN (barrier 206 ± 2 kJ/mol, reaction energy -137 ± 2 kJ/mol)
- phosphine → C/C(P)=C\CN (barrier 215 ± 2 kJ/mol, reaction energy -140 ± 2 kJ/mol)
- water → C/C=C(/O)CN (barrier 228 ± 2 kJ/mol, reaction energy -118 ± 2 kJ/mol)